[3,3] sigmatropic shift, calculated (gas phase, electronic energies; closed-shell steps only; from a machine-learned potential)

(barrier, reaction energy; kcal/mol)
C=NC1(N)C/C1=C\C | C=C1C(N)=NCC1C | 22.1 ± 2.1 | -51.7 ± 0.6
C=C=C(F)C(C)C(=O)F | C/C=C(\F)OCC#CF | 65.1 ± 0.7 | 48.7 ± 0.6
C=C1C(N)=C[C@@H]2C[C@H]12 | NC12C=CCC=C1C2 | 43.3 ± 0.6 | 28.7 ± 0.6
C#COC1C=CC1 | O=C=CC1C=CC1 | 21.6 ± 0.3 | -38.9 ± 0.3
C#COC(=S)C(=C)C(=C)S | C=C(S)C(=C=S)CC=C=O | 27.0 ± 0.7 | -32.6 ± 0.7
C=NC(C)(Cl)SC#N | C/C(Cl)=N/CN=C=S | 19.9 ± 0.6 | -12.8 ± 0.6